Lowest calculated barriers found (gas phase, no zero-point energy; products apart; closed-shell steps only)

reaction, reaction energy, barrier (kcal/mol)
FC1=C(Cl)OC1 -> C=C(F)C(=O)Cl | -40.9 ± 0.4 | 26.1 ± 0.5
FC1=C(Cl)OC1 -> FC1[CH-][O+]=C1Cl | 41.7 ± 2.0 | 67.0 ± 0.4
FC1=C(Cl)OC1 -> C=O.FC#CCl | 38.3 ± 0.4 | 75.9 ± 0.4
C=N[C@]1(C)C(=S)[C@H]1ONC -> CNOC1CN=C(C)C1=S | -47.3 ± 0.7 | 10.5 ± 0.7
C=N[C@]1(C)C(=S)[C@H]1ONC -> CNO/C=C1/SCN=C1C | -48.6 ± 0.7 | 12.9 ± 0.7
C=N[C@]1(C)C(=S)[C@H]1ONC -> C=N/C(C)=C1\SC1ONC | -17.9 ± 0.8 | 15.3 ± 0.7
C=N[C@]1(C)C(=S)[C@H]1ONC -> C#N.CNOC1C(C)=C1S | 6.9 ± 0.7 | 43.6 ± 0.7
CC[SiH](O)CPC -> C=PC.CC[SiH2]O | 35.6 ± 0.5 | 62.7 ± 0.5
CC[SiH](O)CPC -> CC[SiH]=O.CPC | 43.1 ± 0.5 | 66.5 ± 0.5
CC[SiH](O)CPC -> CC.CPC[SiH]=O | 41.0 ± 0.5 | 69.6 ± 0.5
CC[SiH](O)CPC -> CC/[SiH]=C/PC.O | 71.9 ± 0.5 | 73.4 ± 0.5
CC[SiH](O)CPC -> CC.CP/C=[SiH]\O | 46.1 ± 0.5 | 83.9 ± 0.5
CC[SiH](O)CPC -> CC.CP/C=[SiH]/O | 46.1 ± 0.5 | 84.1 ± 0.5
CC[SiH](O)CPC -> CC[Si](C)(O)PC | -10.8 ± 0.5 | 94.3 ± 2.1
CC[SiH](O)CPC -> C=P.CC[SiH](C)O | 28.4 ± 0.5 | 94.4 ± 0.5
NOC(=C=C=O)SO -> NOC(C=C=O)=S=O | -6.8 ± 0.6 | 8.0 ± 0.6
NOC(=C=C=O)SO -> NC(=C=O)C(=O)SO | -55.9 ± 0.6 | 43.5 ± 2.1
NOC(=C=C=O)SO -> N=O.O=CC#CSO | 43.8 ± 0.6 | 62.2 ± 0.6
NOC(=C=C=O)SO -> OSC1=C=C(O)NO1 | 10.1 ± 0.6 | 71.5 ± 0.6
CC1=CC2(CO2)N1 -> CC(=N)/C=C1\CO1 | -11.3 ± 0.5 | 25.5 ± 0.5
CC1=CC2(CO2)N1 -> CC1=CC(CO)=N1 | 12.0 ± 0.5 | 48.5 ± 0.5
CC1=CC2(CO2)N1 -> C=C1C=C(CO)N1 | -7.8 ± 0.5 | 57.2 ± 0.5
CP[C@H](O)[C@@H](S)/C(C)=C(/C)S -> CPC(O)C1[SH+]C1(C)C(C)[S-] | 40.3 ± 0.8 | 51.5 ± 0.8
CP[C@H](O)[C@@H](S)/C(C)=C(/C)S -> C/C(=C/S)C(C)S.CPC=O | 16.6 ± 0.8 | 56.4 ± 0.8
CP[C@H](O)[C@@H](S)/C(C)=C(/C)S -> C/P=C/C(S)/C(C)=C(/C)S.O | 13.2 ± 0.8 | 56.7 ± 0.8
CP[C@H](O)[C@@H](S)/C(C)=C(/C)S -> CC(=S)/C(C)=C\S.CPCO | 20.6 ± 0.8 | 67.4 ± 0.8
CP[C@H](O)[C@@H](S)/C(C)=C(/C)S -> C/C(S)=C(\C)C(S)C=[PH](C)O | 2.5 ± 0.8 | 72.5 ± 0.8
CP[C@H](O)[C@@H](S)/C(C)=C(/C)S -> C=C=C(C)[C@H](S)[C@@H](O)PC.S | 34.2 ± 0.8 | 87.7 ± 0.8